Lowest calculated barriers found (gas phase, no zero-point energy; reactants and products apart; closed-shell steps only; from a machine-learned potential)

product, barrier, reaction energy (kJ/mol)

# C=C(F)C(=S)N(C)CCl
C/C(F)=C([S-])\[N+](C)=C\Cl	244 ± 3	134 ± 3  ([1,5] hydrogen shift)
C[N+]1(CCl)CC(F)=C1[S-]	260 ± 3	139 ± 3  (ring closure (ring of 4))
C/N=C\Cl.CC(F)=C=S	356 ± 3	151 ± 3
CC1(F)CN(CCl)C1=S	388 ± 3	-29 ± 3


# O=C1SN2CC1C2
C=[N+]([S-])CC=C=O	174 ± 9	58 ± 2
O=C1CN2CC1S2	280 ± 9	21 ± 2
OC1=C2CN(C2)S1	347 ± 2	295 ± 2  ([1,3] hydrogen shift)


# CS/N=C(/C)CF
C=S.CC(=N)CF	241 ± 2	84 ± 2
C.C/C(=C\F)N=S	325 ± 2	139 ± 9  (loss of methane)


# BN(N)/C=C\O.CN1CNC1=N
BN(N)/C=C\OC(=N)NCNC	172 ± 4	-68 ± 4